Calculated reactions, lowest barriers found (gas phase, electronic energies; products apart; closed-shell steps only; machine-learned potential)

Reactions of C=CC(C)(N)/C(N)=C/C

| product | reaction energy (kJ/mol) | barrier (kJ/mol) |
|---|---|---|
| C=C[C@@]1(N)[C@@H](C)[C@]1(C)N | 41 ± 3 | 247 ± 3 |
| C[C@@H]1CC[C@](C)(N)C1=N | -95 ± 3 | 275 ± 9 |
| C#C.CC/C(N)=C(\C)N | 163 ± 3 | 278 ± 3 |
| C/C=C(\C)N.CC#CN | 150 ± 3 | 291 ± 3 |
| C=CC(C)(N)C(=N)CC | -12 ± 3 | 303 ± 3 |
| C=C/C(C)=C(\N)C=C.N | 46 ± 3 | 334 ± 3 |
| C/C=C(\N)C(C)=N.C=C | 52 ± 3 | 374 ± 9 |

* * *

Reactions of C=CC(=C)C1=CN1

| product | reaction energy (kJ/mol) | barrier (kJ/mol) |
|---|---|---|
| C=CC1=C(C=N)C1 | -100 ± 2 | 110 ± 2 |
| C=C1CC(=N)C1=C | -196 ± 2 | 149 ± 2 |

* * *

Reactions of C[C@@H]1N[Si@@H]1C(=N)OF

| product | reaction energy (kJ/mol) | barrier (kJ/mol) |
|---|---|---|
| C[C@@H]1N[Si@@H]1F.N=C=O | -527 ± 2 | 48 ± 2 |